[R]CBr with methoxide (hydrogen transfer between molecules): calculated barriers for 10 substituents R (electronic energies, gas phase; relative to the pair in contact; products in contact; lowest routes found; from a machine-learned potential, ±0.5 kcal/mol)

R = propargyl: C#CCCBr.C[O-] → C#CC[CH-]Br.CO

R,barrier / kcal/mol,reaction energy / kcal/mol
acetyl,1,-11
propargyl,3,2
oxiranyl,3,1
dimethylphosphino,4,0
isopropenyl,4,0
H,5,4
4-chlorophenyl,6,-2
phenyl,6,-2
cyanomethyl,10,7
aminomethyl,10,9